Isomers, calculated energies in kcal/mol (electronic energies, gas phase; best shapes found; from a machine-learned potential, ±0.6 kcal/mol)

O=C(O)C/C=C\OCc1cccs1 < O[C@@H]1C=C[C@@H](OCc2cccs2)O1 < OC(O)=C/C=C\OCc1cccs1
0.0, 15.3, 22.6

CC1=CC(=S)C(C)(O)C1 < CC1=CC(C)(O)C(S)=C1 < CC(=O)C(=S)C=C(C)C < CC(=O)CC(C)C=C=S < C=C(C)/C=C1/SC1(C)O
0.0, 10.7, 14.0, 20.7, 29.3